Lowest calculated barriers found (gas phase, no zero-point energy; products apart, ions in contact)

NC(F)SN=C=C=O

| product | barrier (kJ/mol) | reaction energy (kJ/mol) |
|---|---|---|
| N#CC=O.NC(F)=S | 95 ± 2 | -146 ± 2 |
| N#CC#[O+].NC(F)[S-] | 132 ± 9 | +128 ± 9 |
| F.N=CSN=C=C=O | 181 ± 2 | +54 ± 2 |
| NC(F)C(=C=O)N=S | 202 ± 2 | -57 ± 2 |